Isomers by computed energy, kJ/mol (gas phase, no zero-point energy; best shapes found; ±3 kJ/mol)

C=C[C@@H](C(N)=S)[C@@H](O)F  0
C=C[C@@H](C(=N)S)[C@@H](O)F  44
C=C/C(=C(\N)S)C(O)F  67